Lowest calculated barriers found (gas phase, electronic energies; products apart; closed-shell steps only)

Start: CCSC1CCC(=O)S1

| product | reaction energy (kJ/mol) | barrier (kJ/mol) |
|---|---|---|
| CCS/C=C/CC(=O)S | 87 ± 3 | 265 ± 9 |
| CCSC(=S)CCC=O | 74 ± 3 | 286 ± 3 |
| CCS/C=C/CC(O)=S | 95 ± 3 | 294 ± 3 |
| CCSC1CC=C(O)S1 | 89 ± 3 | 327 ± 3 |
| C=C.O=C1CCC(S)S1 | 112 ± 3 | 327 ± 9 |
| C[C@H]1S[C@H]2CC[C@]1(O)S2 | 26 ± 3 | 372 ± 3 |
| C=C=O.CCSC1CS1 | 213 ± 3 | 394 ± 9 |

---

Start: C=C(CC)B(C)C(C)(S)CC

| product | reaction energy (kJ/mol) | barrier (kJ/mol) |
|---|---|---|
| C=C(CC)B(C)/C(C)=C\C.S | 68 ± 3 | 271 ± 3 |
| CCC(C)(C)[B-]12CCC1(C)[SH+]2 | 20 ± 3 | 307 ± 3 |
| C.C=C(CC)B(C)C(=S)CC | 47 ± 3 | 325 ± 9 |
| C=C(CC)B(C)C(C)=S.CC | 57 ± 3 | 334 ± 3 |

---

Start: C=C(S)[C@H]1C(=O)[C@@H]1CBr

| product | reaction energy (kJ/mol) | barrier (kJ/mol) |
|---|---|---|
| C=C(S)/C=C/CBr.[C-]#[O+] | -84 ± 3 | 151 ± 9 |
| C/C(S)=C\C(=C=O)CBr | -86 ± 3 | 188 ± 3 |
| CC(=S)[C@H]1C(=O)[C@@H]1CBr | -18 ± 3 | 231 ± 3 |
| C=C1CC(CBr)C(=O)S1 | -207 ± 3 | 264 ± 3 |
| C=C(S)C1=C(O)C1CBr | 65 ± 3 | 349 ± 3 |

---

Start: CC1(C(O)(Cl)Br)CC1

| product | reaction energy (kJ/mol) | barrier (kJ/mol) |
|---|---|---|
| Br.CC1(C(=O)Cl)CC1 | -5 ± 3 | 111 ± 2 |
| CC1(C(=O)Br)CC1.Cl | -6 ± 2 | 131 ± 2 |
| C/C(CCBr)=C(\O)Cl | -28 ± 2 | 202 ± 3 |
| CCC(C)(Cl)C(=O)Br | -93 ± 2 | 220 ± 3 |
| C/C(CCCl)=C(\O)Br | -22 ± 2 | 237 ± 2 |
| CCC(C)(Br)C(=O)Cl | -95 ± 2 | 237 ± 3 |